Isomers by computed energy, kJ/mol (electronic energies, gas phase; best shapes found)

isomer,energy
CCCNNC(C)=N,0
CCC(NN)C(C)=N,26 ± 2
CC[C@H]1NN[C@]1(C)N,56 ± 2
CCC(N[NH-])C(C)=[NH2+],246 ± 9

---

isomer,energy
CC#CNC(=S)NCOC,0
CC#C/N=C(/S)NCOC,63 ± 3
CC#C/N=C(\[S-])[NH2+]COC,115 ± 3
CC=C=[NH+]/C([S-])=N/COC,120 ± 3